Easiest reactions found, calculated (gas phase, electronic energies; from a machine-learned potential, ±0.6 kcal/mol)

Start: C=C(O)/C(=C/N)CO
* NC1CC(O)=C1CO, ΔE 9 kcal/mol, activation energy 36 kcal/mol  (ring closure (ring of 4))
* N[C@@H]1CC(=O)[C@@H]1CO, ΔE -3 kcal/mol, activation energy 57 kcal/mol
* NCC1(CO)CC1=O, ΔE 21 kcal/mol, activation energy 60 kcal/mol
* N/C=C1\COCC1O, ΔE -1 kcal/mol, activation energy 91 kcal/mol